Calculated relative energies of isomers, kcal/mol (gas phase, electronic energies; best shapes found; ±0.8 kcal/mol)

Nc1ccc(C2CCN=N2)cc1 < Nc1ccc(C2CC=[NH+][N-]2)cc1 < N=C1C=CC(C2CCN=N2)=CC1
0, 23, 27